Loss of ethanol, calculated (gas phase, electronic energies; products apart; closed-shell steps only; from a machine-learned potential, ±2 kJ/mol)

(barrier, reaction energy; kJ/mol)
CCOCCC(=O)C(C)=O>>C=CC(=O)C(C)=O.CCO  234  69
CCOC(CC)NOC#N>>C/C=C/NOC#N.CCO  327  88
CCO/C(CC)=C(/C)[SiH3]>>CC=C=C(C)[SiH3].CCO  340  117
CCO[C@]1(O)C=C[C@H]1C>>CC1C=CC1=O.CCO  175  28